Computed activation energies (gas phase, no zero-point energy; ±0.5 kcal/mol)

reaction, barrier (kcal/mol)
COP1[BH2-][SH+]C1O -> CO[PH]12[BH2-][S+]1C2O | 12.9
COP1[BH2-][SH+]C1O -> BS.CO/P=C\O | 16.2
COP1[BH2-][SH+]C1O -> C/[O+]=P(/[BH2-]S)=C\O | 19.0
COP1[BH2-][SH+]C1O -> C[O+]=[PH]([BH2-]S)C=O | 33.8